Computed barriers and reaction energies (gas phase, no zero-point energy; products apart; closed-shell steps only)

reactant: CN(C)[CH:2](C(=O)O)[NH:1][OH:3]
product: CN(C)[C:2](C(=O)O)=[NH:1].[OH2:3]
bonds: broken N1–O3, C2–H4; formed O3–H4
reaction energy: -33 ± 1 kcal/mol
barrier: 57 ± 1 kcal/mol

reactant: CN(C)[CH:2]([NH:1][OH:4])[C:3](=O)O
product: CN(C)[CH:2]=[NH:1].O=[C:3](O)[OH:4]
bonds: broken N1–O4, C2–C3; formed C3–O4
reaction energy: -40 ± 1 kcal/mol
barrier: 62 ± 1 kcal/mol

reactant: CN(C)[CH:1](NO)C(O)=[O:2]
product: CN(C)[C:1](NO)=C(O)[OH:2]
bonds: broken C1–H3; formed O2–H3
reaction energy: 21 ± 1 kcal/mol
barrier: 79 ± 1 kcal/mol

reactant: CN(C)[CH:2](C(=O)O)[NH:1][OH:3]
product: CN(C)[CH2:2]C(=O)O.[NH:1]=[O:3]
bonds: broken N1–C2, O3–H4; formed C2–H4
reaction energy: 29 ± 1 kcal/mol
barrier: 92 ± 1 kcal/mol

reactant: N[CH:1](B(O)O)[C:2](=O)[OH:3]
product: N[CH2:1]B(O)O.O=[C:2]=[O:3]
bonds: broken C1–C2, O3–H4; formed C1–H4
reaction energy: -3 ± 1 kcal/mol
barrier: 80 ± 1 kcal/mol

reactant: O=C(O)C(C(F)F)[NH:1][N+](=O)[O-:2]
product: O=C(O)C(C(F)F)/[N:1]=[N+](\[O-])[OH:2]
bonds: broken N1–H3; formed O2–H3
reaction energy: 9 ± 1 kcal/mol
barrier: 44 ± 1 kcal/mol

reactant: O=C(O)[CH:2](C(F)F)[NH:1][N+:3](=O)[O-:4]
product: O=C(O)[C:2](C(F)F)=[NH:1].O=[N:3][OH:4]
bonds: broken N1–N3, C2–H5; formed O4–H5
reaction energy: 2 ± 1 kcal/mol
barrier: 47 ± 1 kcal/mol

reactant: O=[C:3](O)[CH:2](C(F)F)[NH:1][N+:4](=O)[O-:5]
product: FC(F)[CH:2]=[NH:1].O=[C:3](O)[O:5][N:4]=O
bonds: broken N1–N4, C2–C3; formed C3–O5
reaction energy: 4 ± 1 kcal/mol
barrier: 71 ± 1 kcal/mol

reactant: O=C(O)[CH:2](C(F)F)[NH:1][N+](=O)[O-:3]
product: O=C(O)[CH:2](C(F)F)[O:3][N+]([O-])=[NH:1]
bonds: broken N1–C2; formed C2–O3
reaction energy: 15 ± 1 kcal/mol
barrier: 75 ± 1 kcal/mol

reactant: CP(C)[NH:1]C(C1CC1)[C:2](O)=[O:3]
product: CP(C)[N:1]1C(C2CC2)[C:2]1(O)[OH:3]
bonds: broken N1–H4; formed N1–C2, O3–H4
reaction energy: 36 ± 1 kcal/mol
barrier: 62 ± 1 kcal/mol

reactant: CP(C)NC(C(=O)O)[CH:1]1[CH2:2][CH2:3]1
product: CP(C)NC(C(=O)O)[CH2:1][CH:2]=[CH2:3]
bonds: broken C1–C3, C2–H4; formed C1–H4
reaction energy: -6 ± 1 kcal/mol
barrier: 73 ± 2 kcal/mol

reactant: CP(C)N[CH:1](C1CC1)[C:2](=O)[OH:3]
product: CP(C)N[CH2:1]C1CC1.O=[C:2]=[O:3]
bonds: broken C1–C2, O3–H4; formed C1–H4
reaction energy: -3 ± 1 kcal/mol
barrier: 78 ± 1 kcal/mol

reactant: CP(C)N[CH:1](C(O)=[O:2])[CH:3]1C[CH2:4]1
product: C1[CH:3]=[CH:4]1.CP(C)N[CH:1]=C(O)[OH:2]
bonds: broken C1–C3, C4–H5; formed O2–H5
reaction energy: 74 ± 1 kcal/mol
barrier: 88 ± 1 kcal/mol

reactant: C[P:2]([NH:1]C(C(=O)O)C1CC1)[CH3:3]
product: C/[P:2]=[N:1]\C(C(=O)O)C1CC1.[CH4:3]
bonds: broken N1–H4, P2–C3; formed C3–H4
reaction energy: 27 ± 1 kcal/mol
barrier: 94 ± 1 kcal/mol

reactant: C#CC(Nc1ccc([NH2:2])[cH:1]c1)C(=O)O
product: C#CC(NC1=C[CH2:1]C(=[NH:2])C=C1)C(=O)O
bonds: broken N2–H3; formed C1–H3
reaction energy: 28 ± 1 kcal/mol
barrier: 84 ± 1 kcal/mol

reactant: C#CCC(C(=O)O)[NH:1][CH2:2][OH:3]
product: C#CCC(C(=O)O)[NH2:1].[CH2:2]=[O:3]
bonds: broken N1–C2, O3–H4; formed N1–H4
reaction energy: 17 ± 1 kcal/mol
barrier: 45 ± 1 kcal/mol

reactant: C#CCC(NC[OH:3])[C:1](O)=[O:2]
product: C#CCC1NC[O:3][C:1]1(O)[OH:2]
bonds: broken O3–H4; formed C1–O3, O2–H4
reaction energy: 6 ± 1 kcal/mol
barrier: 45 ± 1 kcal/mol

reactant: O=C(O)[CH:2]([NH:1]CO)[CH2:3]C#[CH:4]
product: C(=[CH2:3])=[CH2:4].O=C(O)/[CH:2]=[N:1]/CO
bonds: broken N1–H5, C2–C3; formed C4–H5
reaction energy: 23 ± 1 kcal/mol
barrier: 53 ± 1 kcal/mol

reactant: C#CCC(C(=O)O)[NH:1][CH2:2][OH:3]
product: C#CCC(C(=O)O)[N:1]=[CH2:2].[OH2:3]
bonds: broken N1–H4, C2–O3; formed O3–H4
reaction energy: 14 ± 1 kcal/mol
barrier: 60 ± 1 kcal/mol

reactant: CC([O:3][NH:1][CH:2](C(=O)O)C1CC1)=[O:4]
product: CC(=[O:3])[OH:4].O=C(O)[C:2](C1CC1)=[NH:1]
bonds: broken N1–O3, C2–H5; formed O4–H5
reaction energy: -26 ± 1 kcal/mol
barrier: 43 ± 1 kcal/mol

reactant: C[C:3](=O)[O:2]NC(C(=O)[OH:1])C1CC1
product: C[C:3](=O)[O:1]C(=O)C(N[OH:2])C1CC1
bonds: broken O1–H4, O2–C3; formed O1–C3, O2–H4
reaction energy: 14 ± 1 kcal/mol
barrier: 59 ± 1 kcal/mol

reactant: CC(=O)O[NH:1]C(C1CC1)[C:2](O)=[O:3]
product: CC(=O)O[N:1]1C(C2CC2)[C:2]1(O)[OH:3]
bonds: broken N1–H4; formed N1–C2, O3–H4
reaction energy: 37 ± 1 kcal/mol
barrier: 66 ± 1 kcal/mol

reactant: CC(=O)O[NH:1][CH:2](C1CC1)[C:3](=O)[OH:4]
product: CC(=O)O/[N:1]=[CH:2]/C1CC1.[O+]#[C-:3].[OH2:4]
bonds: broken N1–H5, C2–C3, C3–O4; formed O4–H5
reaction energy: 27 ± 1 kcal/mol
barrier: 69 ± 1 kcal/mol

reactant: C[C:4](=O)[O:3][NH:1][CH:2](C(=O)O)C1CC1
product: C[C:4](=O)[CH:2](C(=O)O)C1CC1.[NH:1]=[O:3]
bonds: broken N1–C2, O3–C4; formed C2–C4
reaction energy: 41 ± 1 kcal/mol
barrier: 105 ± 1 kcal/mol

reactant: O=C(O)[CH:2](C1CC1)[NH:1][CH2:3]C#[N:4]
product: C(=[CH2:3])=[NH:4].O=C(O)[C:2](C1CC1)=[NH:1]
bonds: broken N1–C3, C2–H5; formed N4–H5
reaction energy: 34 ± 1 kcal/mol
barrier: 64 ± 1 kcal/mol

reactant: OC([CH:1](NC[C:3]#[N:4])C1CC1)=[O:2]
product: OC1=[C:1](C2CC2)NC[C:3](=[NH:4])[O:2]1
bonds: broken C1–H5; formed O2–C3, N4–H5
reaction energy: 22 ± 1 kcal/mol
barrier: 78 ± 1 kcal/mol

reactant: N#CCN[CH:1](C1CC1)[C:2](=O)[OH:3]
product: N#CCN[CH2:1]C1CC1.O=[C:2]=[O:3]
bonds: broken C1–C2, O3–H4; formed C1–H4
reaction energy: -5 ± 1 kcal/mol
barrier: 81 ± 1 kcal/mol

reactant: N#CCN[CH:1](C1CC1)[C:2](=O)[OH:3]
product: N#CCN[C:1](C1CC1)=[C:2]=O.[OH2:3]
bonds: broken C1–H4, C2–O3; formed O3–H4
reaction energy: 42 ± 1 kcal/mol
barrier: 82 ± 1 kcal/mol